Computed reactions, easiest found (electronic energies, gas phase; products apart; closed-shell steps only)

reaction, barrier, reaction energy (eV)
CC(C)(C)CC(CO)c1ccco1>>C=O.CC(C)(C)CCc1ccco1,4.07 ± 0.02,0.84 ± 0.02
OCCCCc1ccccc1>>C1=C[C@@H]2CCCCO[C@H]2C=C1,3.35 ± 0.02,1.14 ± 0.02
OCCCCc1ccccc1>>OCCCCC1=C=CC=CC1,4.78 ± 0.02,3.30 ± 0.02
OCC(CCCl)c1ccncc1>>C=CC(CO)c1ccncc1.Cl,2.68 ± 0.04,0.86 ± 0.04
OCC(CCCl)c1ccncc1>>C=C(CCCl)c1ccncc1.O,3.18 ± 0.04,0.43 ± 0.04
OCC(CCCl)c1ccncc1>>C=O.ClCCCc1ccncc1,4.02 ± 0.04,0.85 ± 0.04
OCC(CCCl)c1ccncc1>>OCC(CCCl)C1=C=CN=CC1,4.98 ± 0.04,3.27 ± 0.04
OCC(CCCl)c1ccncc1>>OC[C@@H]1C[C@@H](Cl)[C@H]2C=NC=C[C@H]12,5.36 ± 0.04,0.95 ± 0.04
CC([SiH3])CO>>C=CC.O[SiH3],1.64 ± 0.02,-0.47 ± 0.02
CC([SiH3])CO>>C=C(C)[SiH3].O,2.90 ± 0.02,0.40 ± 0.02
CC([SiH3])CO>>CC(O)C[SiH3],3.80 ± 0.02,-0.19 ± 0.02
CC([SiH3])CO>>C=O.CC[SiH3],3.86 ± 0.02,0.77 ± 0.02
CC([SiH3])CO>>CC([SiH3])C=O.[H][H],3.93 ± 0.02,0.94 ± 0.02
COC(=O)CC(S)CO>>CO[C@@]1(O)C[C@@H](S)CO1,1.85 ± 0.03,0.40 ± 0.03
COC(=O)CC(S)CO>>CO.O=C1CC(S)CO1,2.13 ± 0.03,0.52 ± 0.03
COC(=O)CC(S)CO>>CO.O=C1CC(CO)S1,2.17 ± 0.03,1.02 ± 0.03
COC(=O)CC(S)CO>>CO.COC(=O)CC=S,3.60 ± 0.03,1.22 ± 0.03
COC(=O)CC(S)CO>>COC(C)=O.OCC=S,3.63 ± 0.03,0.94 ± 0.03
COC(=O)CC(S)CO>>C=O.COC(=O)CCS,4.12 ± 0.03,0.87 ± 0.03
C#CCC(CO)CO>>C=C=C.O/C=C\CO,2.49 ± 0.01,0.83 ± 0.01
C#CCC(CO)CO>>C=C1CC(CO)CO1,2.55 ± 0.01,-1.14 ± 0.01
C#CCC(CO)CO>>C#CCC(=C)CO.O,3.10 ± 0.01,0.52 ± 0.01
C#CCC(CO)CO>>OCC1CC=COC1,3.48 ± 0.01,-1.18 ± 0.01
C#CCC(CO)CO>>C#CCCCO.C=O,4.10 ± 0.01,0.87 ± 0.01
CSC(CO)CC(F)(F)F>>C=C(CC(F)(F)F)SC.O,3.03 ± 0.03,0.53 ± 0.03
CSC(CO)CC(F)(F)F>>CSC(C=C(F)F)CO.F,3.18 ± 0.03,1.43 ± 0.03
CSC(CO)CC(F)(F)F>>C=O.CSCCC(F)(F)F,4.06 ± 0.03,0.84 ± 0.03
CC(=O)OCC(CO)CC(=O)O>>CC(=O)OCC1COC(=O)C1.O,2.04 ± 0.02,0.24 ± 0.02
CC(=O)OCC(CO)CC(=O)O>>C=C(CO)CC(=O)O.CC(=O)O,2.42 ± 0.02,0.64 ± 0.02
CC(=O)OCC(CO)CC(=O)O>>C=C(COC(C)=O)CC(=O)O.O,3.20 ± 0.02,0.52 ± 0.02
CC(=O)OCC(CO)CC(=O)O>>C=C(O)OCC(CO)CC(=O)O,3.22 ± 0.02,1.17 ± 0.02
CC(=O)OCC(CO)CC(=O)O>>CC(=O)OCC(C)CO.O=C=O,3.29 ± 0.02,-0.23 ± 0.02
CC(=O)OCC(CO)CC(=O)O>>C=O.CC(=O)OCCCC(=O)O,4.18 ± 0.02,0.81 ± 0.02